Computed reactions, easiest found (electronic energies, gas phase; products apart; closed-shell steps only)

# CC(=O)C(CO)C(=N)F

| product | barrier (kcal/mol) | reaction energy (kcal/mol) | kind |
|---|---|---|---|
| C=O.CC(=O)/C=C(/N)F | 37 ± 1 | 25 ± 1 | loss of formaldehyde |
| CC(=O)C(C#N)CO.F | 50 ± 1 | 6 ± 1 | loss of hydrogen fluoride |
| CC(=O)C1COC1=N.F | 52 ± 1 | 16 ± 1 | loss of hydrogen fluoride |
| C/C(O)=C(/CO)C(=N)F | 66 ± 1 | 7 ± 1 | [1,3] hydrogen shift |
| C=O.CC(=O)CC(=N)F | 99 ± 1 | 21 ± 1 | loss of formaldehyde |


# CC[C@@H]1CC[C@](C)(O)SS1

| product | barrier (kcal/mol) | reaction energy (kcal/mol) | kind |
|---|---|---|---|
| CCC(CCC(C)=O)SS | 53 ± 1 | 8 ± 1 |  |
| CC/C=C/CC(C)(O)[SH]=S | 56 ± 1 | 38 ± 1 |  |
| CCC(C/C=C(/C)O)[SH]=S | 56 ± 1 | 39 ± 1 |  |
| CCC1CC=C(C)SS1.O | 77 ± 1 | 16 ± 1 | loss of water |
| CCC(CC)SSC(C)=O | 89 ± 1 | 4 ± 1 |  |
| C.CCC1CCC(=O)SS1 | 90 ± 1 | 9 ± 1 | loss of methane |
| C[C@@H]1CC[C@](C)(O)SSC1 | 91 ± 1 | 4 ± 1 |  |


# C/[O+]=C(\O)Cc1ccco1

| product | barrier (kcal/mol) | reaction energy (kcal/mol) | kind |
|---|---|---|---|
| COC(=O)CC1=[O+]CC=C1 | 34 ± 1 | 0 ± 1 | hydrogen shift |
| C/[O+]=C(\O)C=C=C/C=C\O | 67 ± 1 | 27 ± 1 |  |


# C=CC(OC(C)=O)OC(F)(F)F

| product | barrier (kcal/mol) | reaction energy (kcal/mol) | kind |
|---|---|---|---|
| CC(=O)OC/C=C/OC(F)(F)F | 44 ± 1 | 2 ± 1 | [3,3] sigmatropic shift |
| CC(=O)OC/C=C\OC(F)(F)F | 46 ± 1 | 2 ± 1 | [3,3] sigmatropic shift |
| CC(=O)O/C=C/CF.O=C(F)F | 49 ± 1 | 15 ± 1 |  |
| C=C1O[C@@H](OC(F)(F)F)[C@@H](C)O1 | 64 ± 1 | 10 ± 1 |  |
| C=C=COC(F)(F)F.CC(=O)O | 65 ± 1 | 32 ± 1 | loss of acetic acid |
| C=CC(OC(=C)O)OC(F)(F)F | 75 ± 1 | 27 ± 1 | [1,3] hydrogen shift |
| CC1(O)CC=C(OC(F)(F)F)O1 | 79 ± 1 | 5 ± 1 |  |


# C=CC(CC#N)OC(=O)CC(F)F

| product | barrier (kcal/mol) | reaction energy (kcal/mol) | kind |
|---|---|---|---|
| N#CC/C=C/COC(=O)CC(F)F | 42 ± 1 | 0 ± 1 | [3,3] sigmatropic shift |
| C=C=NC/C=C\OC(=O)CC(F)F | 53 ± 1 | 32 ± 1 | [3,3] sigmatropic shift |
| C=CC(CC#N)OC(=O)/C=C/F.F | 65 ± 1 | 20 ± 1 | loss of hydrogen fluoride |
| C=CC(CC#N)O/C(O)=C/C(F)F | 76 ± 1 | 26 ± 1 | [1,3] hydrogen shift |
| C=C=CCC#N.O=C(O)CC(F)F | 84 ± 1 | 27 ± 1 |  |
| C=C=COC(=O)CC(F)F.C=C=N | 86 ± 1 | 65 ± 1 |  |
| C#N.C=CC(=C)OC(=O)CC(F)F | 86 ± 2 | 28 ± 1 | loss of hydrogen cyanide |
| C=CC(C=C=N)OC(=O)CC(F)F | 95 ± 1 | 26 ± 1 |  |


# COC[C@@]1(F)C[C@]1(C)S

| product | barrier (kcal/mol) | reaction energy (kcal/mol) | kind |
|---|---|---|---|
| COCC(C)(F)C(C)=S | 60 ± 1 | -16 ± 1 |  |